Calculated start, saddle point and product (gas phase, electronic energies; machine-learned potential, ±3 kJ/mol)

COC#CC(=O)NNP → COC#CC(=N)O.N=P

Reactant (Å):
C 2.12 2.48 2.09
O 1.86 2.32 0.68
C 1.19 1.25 0.40
C 0.57 0.25 0.13
C -0.21 -0.94 -0.15
O -0.53 -1.75 0.70
N -0.55 -1.07 -1.46
N -1.25 -2.19 -1.91
P -2.95 -2.27 -1.63
H 2.70 1.63 2.45
H 2.69 3.40 2.18
H 1.18 2.55 2.63
H -0.15 -0.47 -2.16
H -0.78 -3.03 -1.59
H -3.07 -1.59 -0.40
H -3.30 -1.14 -2.40

Transition state (Å), 188 kJ/mol above it:
C 1.90 2.60 1.99
O 1.64 2.39 0.58
C 0.98 1.30 0.34
C 0.35 0.30 0.09
C -0.24 -0.96 -0.21
O -1.05 -1.49 0.65
N -0.03 -1.56 -1.36
N -1.39 -2.15 -2.22
P -2.89 -2.17 -1.42
H 2.50 1.79 2.37
H 2.44 3.54 2.04
H 0.96 2.67 2.53
H 0.49 -1.00 -2.03
H -1.05 -3.10 -2.32
H -1.90 -1.91 0.13
H -3.18 -0.80 -1.61

Product (Å), at +13 kJ/mol:
C 2.53 2.06 2.55
O 2.72 1.69 1.17
C 1.73 1.02 0.67
C 0.81 0.40 0.20
C -0.25 -0.34 -0.41
O -1.23 -0.66 0.46
N -0.32 -0.69 -1.63
N -2.68 -2.15 -3.12
P -3.44 -2.23 -1.75
H 2.41 1.16 3.15
H 3.42 2.60 2.84
H 1.65 2.69 2.64
H 0.50 -0.37 -2.13
H -1.79 -1.70 -2.93
H -1.91 -1.15 -0.03
H -4.65 -2.87 -2.15

Bond lengths, start to saddle to product (Å; atoms in order): N7-N8 1.39, 1.71, 3.16; P9-H15 1.41, 1.86, 2.55; O6-H15 2.77, 1.08, 0.97